Calculated barriers (gas phase, electronic energies; relative to separate molecules; closed-shell steps only; from a machine-learned potential)

Start: C=CCC(C#N)CC

| product | barrier (eV) | kind |
|---|---|---|
| C/C=C/C#N.C=CC | 2.49 ± 0.03 | loss of propene |
| C=C.C=CCC=C=N | 3.14 ± 0.03 | loss of ethylene |
| CC[C@]1(C#N)C[C@@H]1C | 3.29 ± 0.09 |  |
| C=C=C.CCC=C=N | 3.65 ± 0.02 |  |
| C[C@H]1CC[C@@H](C#N)C1 | 3.99 ± 0.03 |  |
| C=CCC1[C]NCC1 | 4.00 ± 0.02 |  |
| C[C@H]1CCC[C@@H]1C#N | 4.49 ± 0.03 |  |

Start: CC(O)C(=O)S.N#CP1C=CC1

| product | barrier (eV) | kind |
|---|---|---|
| CC(O)C(=S)OC1CP(C#N)C1 | 1.27 ± 0.04 | addition |
| C[C@H](O)C(=S)O[C@@H]1CCP1C#N | 1.53 ± 0.04 | addition |
| C[C@H](O)C(=O)S[C@@H]1CCP1C#N | 2.07 ± 0.04 | addition |

Start: NOC1C(=C=O)CB2NN21

| product | barrier (eV) | kind |
|---|---|---|
| N=[B-]1CC(C#[O+])=C(ON)N1 | 0.91 ± 0.03 |  |
| OC1=C2CB3NN3C2ON1 | 1.66 ± 0.03 |  |
| NOB1CC(=C=O)C=NN1 | 1.80 ± 0.03 |  |
| O=C1NO[C@H]2[C@H]1CB1NN12 | 2.38 ± 0.03 |  |

Start: CC[C@]12C[C@H]1[C@@H]2Br

| product | barrier (eV) | kind |
|---|---|---|
| C=C/C(=C/Br)CC | 1.71 ± 0.02 |  |
| CCC1=CCC1Br | 2.84 ± 0.02 |  |

Start: CCC#CC#CN1NC1C

| product | barrier (eV) | kind |
|---|---|---|
| C=CNN=C=CC#CCC | 1.60 ± 0.03 |  |
| CCC#CC=C1N2C(C)N12 | 3.52 ± 0.03 |  |

Start: CNCCP.N=C1CCSS1

| product | barrier (eV) | kind |
|---|---|---|
| CNCCPC1(N)CCSS1 | 1.83 ± 0.09 | addition |
| CNCCPNC1CCSS1 | 2.51 ± 0.03 | addition |